[R]CC(C)([O-])O ([1,3] hydrogen shift): calculated barriers for 37 substituents R (electronic energies, gas phase; lowest routes found)

R = phenyl: CC([O-])(O)Cc1ccccc1 → [CH2-]C(O)(O)Cc1ccccc1

barrier, kcal/mol
CC([O-])(O)CCCO → [CH2-]C(O)(O)CCCO: 44.2 ± 0.3
C[C@@]([O-])(O)C[C@@H]1CO1 → [CH2-]C(O)(O)CC1CO1: 46.3 ± 0.3
CC([O-])(O)CCF → [CH2-]C(O)(O)CCF: 46.3 ± 0.5
CC([O-])(O)CCCl → [CH2-]C(O)(O)CCCl: 46.5 ± 0.5
C#CCCC(C)([O-])O → C#CCCC([CH2-])(O)O: 47.2 ± 0.3
C=CCC(C)([O-])O → C=CCC([CH2-])(O)O: 47.4 ± 0.3
CC([O-])(O)CCc1ccccc1 → [CH2-]C(O)(O)CCc1ccccc1: 47.5 ± 0.5
CC([O-])(O)CF → [CH2-]C(O)(O)CF: 47.6 ± 0.4
CC#CCC(C)([O-])O → [CH2-]C(O)(O)CC#CC: 47.6 ± 0.3
CSCC(C)([O-])O → [CH2-]C(O)(O)CSC: 47.8 ± 0.5
CC([O-])(O)CC=O → [CH2-]C(O)(O)CC=O: 47.9 ± 0.3
C=C(C)CC(C)([O-])O → C=C(C)CC([CH2-])(O)O: 47.9 ± 0.3
CC([O-])(O)Cc1ccco1 → [CH2-]C(O)(O)Cc1ccco1: 48.0 ± 0.4
COc1ccc(CC(C)([O-])O)cc1 → [CH2-]C(O)(O)Cc1ccc(OC)cc1: 48.0 ± 0.5
CC([O-])(O)Cc1ccc(F)cc1 → [CH2-]C(O)(O)Cc1ccc(F)cc1: 48.1 ± 0.8
CC([O-])(O)Cc1ccccc1 → [CH2-]C(O)(O)Cc1ccccc1: 48.2 ± 0.5
CC([O-])(O)Cc1ccc(Cl)cc1 → [CH2-]C(O)(O)Cc1ccc(Cl)cc1: 48.2 ± 0.8
CC([O-])(O)Cc1ccncc1 → [CH2-]C(O)(O)Cc1ccncc1: 48.2 ± 0.8
CC([O-])(O)COC(F)(F)F → [CH2-]C(O)(O)COC(F)(F)F: 48.2 ± 0.7
CC(=O)OCC(C)([O-])O → [CH2-]C(O)(O)COC(C)=O: 48.3 ± 0.4
COC(=O)CC(C)([O-])O → [CH2-]C(O)(O)CC(=O)OC: 48.5 ± 0.4
CS(=O)CC(C)([O-])O → [CH2-]C(O)(O)CS(C)=O: 48.5 ± 0.6
Cc1ccc(CC(C)([O-])O)cc1 → [CH2-]C(O)(O)Cc1ccc(C)cc1: 48.5 ± 0.5
CP(C)CC(C)([O-])O → [CH2-]C(O)(O)CP(C)C: 48.6 ± 0.6
CC(=O)CCC(C)([O-])O → [CH2-]C(O)(O)CCC(C)=O: 48.7 ± 0.4
CC(=O)CC(C)([O-])O → [CH2-]C(O)(O)CC(C)=O: 48.8 ± 0.3
CC([O-])(O)CCl → [CH2-]C(O)(O)CCl: 48.8 ± 0.4
CC([O-])(O)CC#N → [CH2-]C(O)(O)CC#N: 48.9 ± 0.5
CC([O-])(O)CCC#N → [CH2-]C(O)(O)CCC#N: 48.9 ± 0.6
CC([O-])(O)Cc1ccc(C(F)(F)F)cc1 → [CH2-]C(O)(O)Cc1ccc(C(F)(F)F)cc1: 49.0 ± 1.1
CC([O-])(O)Cc1cccs1 → [CH2-]C(O)(O)Cc1cccs1: 49.1 ± 0.7
CC([O-])(O)CO → [CH2-]C(O)(O)CO: 49.4 ± 0.3
CC([O-])(O)COc1ccccc1 → [CH2-]C(O)(O)COc1ccccc1: 50.1 ± 0.5
CC([O-])(O)CC(N)=O → [CH2-]C(O)(O)CC(N)=O: 50.3 ± 0.6
CC([O-])(O)CBr → [CH2-]C(O)(O)CBr: 51.2 ± 0.4
CC(=O)NCC(C)([O-])O → [CH2-]C(O)(O)CNC(C)=O: 51.7 ± 0.6
CC([O-])(O)CS(C)(=O)=O → [CH2-]C(O)(O)CS(C)(=O)=O: 52.0 ± 0.6